Calculated reactions (gas phase, no zero-point energy; relative to separate molecules; closed-shell steps only; from a machine-learned potential)

{
 "reactant": "CO/C(C=N)=C(\\C)CF",
 "reactions_ev": [
  {
   "product": "C=C(CF)/C(=C\\N)OC",
   "barrier": 2.96,
   "error": 0.03,
   "type": "[1,5] hydrogen shift"
  },
  {
   "product": "COC1(/C(C)=C/F)CN1",
   "barrier": 3.08,
   "error": 0.09
  },
  {
   "product": "C#N.CO/C=C(\\C)CF",
   "barrier": 4.68,
   "error": 0.09,
   "type": "loss of hydrogen cyanide"
  }
 ]
}


{
 "reactant": "N=CC1SCC(=N)C1=O",
 "reactions_ev": [
  {
   "product": "C#N.N=C1CSC=C1O",
   "barrier": 1.76,
   "error": 0.03,
   "type": "loss of hydrogen cyanide"
  },
  {
   "product": "N[C@]12CS[C@@H]3C=N[C@@]31O2",
   "barrier": 2.76,
   "error": 0.03
  },
  {
   "product": "N=CC1=C(O)C(=N)CS1",
   "barrier": 3.16,
   "error": 0.03,
   "type": "[1,3] hydrogen shift"
  },
  {
   "product": "N=CC1SC=C(N)C1=O",
   "barrier": 3.96,
   "error": 0.09
  }
 ]
}


{
 "reactant": "C1[C@@H]2C[C@H]1[SiH2]2.CN(C)NC=N",
 "reactions_ev": [
  {
   "product": "CN(C)N(C=N)[SiH2]C1CCC1",
   "barrier": 1.71,
   "error": 0.03
  }
 ]
}


{
 "reactant": "CC(=O)C[C@](C)(O)O[C@H](C)O",
 "reactions_ev": [
  {
   "product": "CC(=O)CC(C)(O)O.CC=O",
   "barrier": 2.13,
   "error": 0.02,
   "type": "loss of acetaldehyde"
  }
 ]
}


{
 "reactant": "C[NH+]1[BH-]2C(O)COC21C",
 "reactions_ev": [
  {
   "product": "CN[C@]1(C)B[C@@H](O)CO1",
   "barrier": 0.66,
   "error": 0.03,
   "type": "ring opening"
  }
 ]
}


{
 "reactant": "NN/C(=C/O)C(N)O",
 "reactions_ev": [
  {
   "product": "N.NN/C(C=O)=C\\O",
   "barrier": 1.09,
   "error": 0.03,
   "type": "loss of ammonia"
  },
  {
   "product": "N=C/C(=C\\O)NN.O",
   "barrier": 2.44,
   "error": 0.02,
   "type": "loss of water"
  },
  {
   "product": "N/N=C(/CO)C(N)O",
   "barrier": 2.76,
   "error": 0.02,
   "type": "[1,3] hydrogen shift"
  }
 ]
}